Calculated reactions (electronic energies, gas phase; relative to separate molecules; ±0.7 kcal/mol)

**NCO/C=C/C(F)F**
* C=N.O=CCC(F)F, activation energy 38.4 kcal/mol
* FC(F)CC1NCO1, activation energy 74.9 kcal/mol

* * *

**CC(C#CC=C=S)N=O**
* Cc1cc(C=C=S)on1, activation energy 35.2 kcal/mol
* C/C(C#CC=C=S)=N\O, activation energy 62.0 kcal/mol

* * *

**CN=[N+]=[N-].NCCC(=O)OP(=O)(O)O**
* CN1N=NOP1(O)(O)OC(=O)CCN, activation energy 27.0 kcal/mol
* CN1N=NP(O)(O)(OC(=O)CCN)O1, activation energy 61.3 kcal/mol